Computed reactions and barriers (gas phase, electronic energies; products apart; from a machine-learned potential, ±0.7 kcal/mol)

CP(C)/[CH:4]=[N:3]/[O:2]C(CC(F)F)=[O:1] → CP(C)[C:4]#[N:3].FC(F)CC([OH:1])=[O:2] (fragmentation): broken O2–N3, C4–H5; formed O1–H5; barrier 30.3 kcal/mol, reaction energy -37.6 kcal/mol

C[P:5](C)/[CH:4]=[N:3]/[O:2]C(CC(F)F)=[O:1] → C[P:5](C)/[N:3]=[CH:4]/[O:1]C(CC(F)F)=[O:2] (rearrangement): broken O2–N3, C4–P5; formed O1–C4, N3–P5; barrier 45.8 kcal/mol, reaction energy -37.3 kcal/mol

CP(C)/C=N/OC([CH2:1]C(F)F)=[O:2] → CP(C)/C=N/O/C(=[CH:1]/C(F)F)[OH:2] ([1,3] hydrogen shift): broken C1–H3; formed O2–H3; barrier 71.8 kcal/mol, reaction energy +19.6 kcal/mol

CC(=O)/C=[N:4]/[O:3][C:2](=O)[CH2:1][SiH3] → C/C([O-])=C\[NH+:4]=[O:3].O=[C:2]=[CH:1][SiH3] (fragmentation): broken C1–H5, C2–O3; formed N4–H5; barrier 49.1 kcal/mol, reaction energy +36.0 kcal/mol

CC(=O)/[CH:3]=[N:2]/[O:1]C(=O)C[SiH3] → CC(=O)[C:3]#[N:2].O=C(C[SiH3])[OH:1] (fragmentation): broken O1–N2, C3–H4; formed O1–H4; barrier 56.8 kcal/mol, reaction energy -27.4 kcal/mol

O=C(C[SiH3])O/[N:1]=[CH:2]/C([CH3:3])=[O:4] → O=C(C[SiH3])O[NH:1][CH:2]1C(=[CH2:3])[O:4]1 (rearrangement): broken C3–H5; formed N1–H5, C2–O4; barrier 59.7 kcal/mol, reaction energy +38.4 kcal/mol

CC(/[CH:1]=N/OC(=O)C[SiH3])=[O:2] → CC(=[C:1]=NOC(=O)C[SiH3])[OH:2] ([1,3] hydrogen shift): broken C1–H3; formed O2–H3; barrier 67.1 kcal/mol, reaction energy +29.1 kcal/mol

CC(=O)/C=N/OC([CH2:1][SiH3])=[O:2] → CC(=O)/C=N/O/C(=[CH:1]/[SiH3])[OH:2] ([1,3] hydrogen shift): broken C1–H3; formed O2–H3; barrier 68.0 kcal/mol, reaction energy +18.9 kcal/mol

CC(=O)/[CH:4]=N/[O:3][C:2](=O)[CH2:1][SiH3] → CC(=O)[CH2:4]N=[O:3].O=[C:2]=[CH:1][SiH3] (fragmentation): broken C1–H5, C2–O3; formed C4–H5; barrier 69.8 kcal/mol, reaction energy +44.4 kcal/mol